Lowest calculated barriers found (gas phase, electronic energies; products apart)

reaction, reaction energy, barrier (kcal/mol)
CO[C@@]1(N)C[C@H](Cl)CC1=S >> CO.NC1=CC(Cl)CC1=S  7.9 ± 0.7  50.8 ± 0.7
CO[C@@]1(N)C[C@H](Cl)CC1=S >> C=O.[NH3+]C1=C([S-])CC(Cl)C1  32.9 ± 0.7  53.5 ± 0.8
CO[C@@]1(N)C[C@H](Cl)CC1=S >> COC1(N)CC=CC1=S.Cl  13.7 ± 0.7  53.8 ± 0.7
CO[C@@]1(N)C[C@H](Cl)CC1=S >> CO.N=C1CC(Cl)CC1=S  19.3 ± 0.7  55.1 ± 0.7
CO[C@@]1(N)C[C@H](Cl)CC1=S >> CO[C@@]12C[C@H](Cl)C[C@]1(S)N2  19.0 ± 0.7  68.0 ± 2.1
COC1(F)CSCS1 >> COC1=CSCS1.F  18.8 ± 0.6  45.7 ± 0.6
COC1(F)CSCS1 >> CO/C(F)=C/SCS  22.4 ± 0.6  62.5 ± 0.6
COC1(F)CSCS1 >> [CH2-][S+]1SCC1(F)OC  44.7 ± 0.6  67.2 ± 2.1
COC1(F)CSCS1 >> CF.O=C1CSCS1  2.2 ± 0.6  75.1 ± 0.6
COC1(F)CSCS1 >> C/[O+]=C(\F)CSC[S-]  73.1 ± 2.1  75.3 ± 2.1
COC1(F)CSCS1 >> COC(=S)CSCF  8.4 ± 0.6  86.4 ± 0.6